Calculated barriers (electronic energies, gas phase; ±2 kJ/mol)

Start: C/N=C/C(N)(O)Br
  Br.C/N=C/C(N)=O   Ea = 9 kJ/mol
  C=[NH+]/C=C(\N)O.[Br-]   Ea = 138 kJ/mol